Isomers, calculated energies in kJ/mol (gas phase, no zero-point energy; best shapes found; ±2 kJ/mol)

CC(=O)C#N < N#CCC=O < N#C/C=C\O < N#C/C=C/O < N=C=CC=O < C=C=NC=O < C=COC#N < O=CC1C=N1
0, 4, 6, 17, 78, 98, 110, 170

N#CCC(=O)CCC=O < N#CCC(=O)/C=C/CO < N#CCC(=O)/C=C\CO < N#CCC(=O)CC1CO1 < N#CC/C(O)=C/C1CO1 < N#C/C=C(/O)CC1CO1 < N#CC/C(O)=C\C1CO1 < N=C=CC(=O)CC1CO1
0, 58, 59, 103, 120, 126, 150, 187